Retro-[4+2] cycloaddition, calculated barrier and reaction energy (electronic energies, gas phase; products apart; closed-shell steps only)

(barrier, reaction energy; kcal/mol)
- CCO[C@@H]1CCC=C[C@H]1C → C=C/C=C/C.C=COCC: 69.1 ± 0.4, 39.7 ± 0.4
- C1=NN2CON1C2 → C1=NCN=N1.C=O: 15.4 ± 0.5, -29.3 ± 0.5
- CC1=C(N)NCCC1=O → C=C.CC(=C=O)C(=N)N: 71.6 ± 0.7, 45.1 ± 0.6
- CC1=NCC(F)SC1 → C=NC(=C)C.FC=S: 53.3 ± 0.6, 41.7 ± 0.6
- O=C1CC2=NC2O1 → C=C1C=N1.O=C=O: 24.9 ± 0.5, -11.7 ± 0.5
- C=N[C@@H]1C(=O)N=C=C2[C@H](C)N21 → C=NC=C=O.CC1N=C1C#N: 30.6 ± 2.2, -19.2 ± 0.8
- CC1=C(N)C(=O)OCN1 → C=O.CC(=N)C(N)=C=O: 58.3 ± 0.6, 51.7 ± 0.6
- CC(O)C1=C=CONC1 → C=N.CC(O)C#CC=O: 18.2 ± 0.7, -25.6 ± 0.6
- C[C@@H]1C2=NCOC[C@H]21 → C=NC1=CC1C.C=O: 50.1 ± 0.6, 34.5 ± 0.6
- CC1=NC(C)(C)OCO1 → C=O.CC(=O)N=C(C)C: 33.3 ± 0.6, 21.9 ± 0.6
- NCC1(O)C=NCCC1=O → C=C=O.C=N/C=C(/O)CN: 80.6 ± 0.7, 41.0 ± 0.7